Isomers by computed energy, kcal/mol (gas phase, no zero-point energy; best shapes found; machine-learned potential, ±0.5 kcal/mol)

isomer,energy
CC(C)C[SiH](N)O,0.0
CC(C)CO[SiH2]N,19.2
CC(CO)C[SiH2]N,45.4
CC([CH-][SiH2][NH3+])CO,96.8

isomer,energy
C[C@H]1O[SiH2][Si@H]1C,0.0
C[C@H]1O[Si@]1(C)[SiH3],12.5
CC(=O)[SiH](C)[SiH3],16.2
C=C(O)[SiH](C)[SiH3],23.0
C/[SiH]=C(/C)O[SiH3],25.4
C/C(O)=[Si](\C)[SiH3],41.6

isomer,energy
C#CC(=C=C(Cl)CN=O)CC,0.0
CCC(=C=CCN=O)C#CCl,4.8
C#CC(C#CCl)(CC)ON=C,7.8

isomer,energy
C=C1BN(C)CCC1,0.0
C=C1BN(C)C(C)C1,2.3
C=C(B=NC)CCC,17.6
C=NBC(=C)CCC,23.9
CN1CCCC2CB21,31.0
CC1=[BH-][N+](C)=CCC1,31.5